Computed reactions, easiest found (electronic energies, gas phase; products apart; closed-shell steps only; from a machine-learned potential)

reaction, reaction energy, barrier (kJ/mol)
CCN(N)C[C@](C)(N)[C@@H](N)F -> CCN(N)CC(C)(N)C=N.F | 68 ± 3 | 190 ± 3
CCN(N)C[C@](C)(N)[C@@H](N)F -> CCN(N)/C=C(\C)C(N)F.N | 71 ± 3 | 310 ± 3
CCN(N)C[C@](C)(N)[C@@H](N)F -> C=C(CN(N)CC)C(N)F.N | 82 ± 3 | 326 ± 3
CCN(N)C[C@](C)(N)[C@@H](N)F -> C.CCN(N)C/C(N)=C(\N)F | 93 ± 3 | 509 ± 3
C=CCC1CN1CCO -> C=C/C=C\CNCCO | -41 ± 3 | 276 ± 3
C=CCC1CN1CCO -> C=CCC1CNCCO1 | -84 ± 3 | 293 ± 3
C=CCC1CN1CCO -> C=CCC1CN1C=C.O | 53 ± 3 | 321 ± 3
C=CCC1CN1CCO -> C=CCC1CN1C.C=O | 94 ± 3 | 435 ± 3
C=C(P)C(=C)ON -> NOC1=C(P)CC1 | 22 ± 2 | 186 ± 2
C=C(P)C(=C)ON -> C/C(ON)=C1/CP1 | 25 ± 2 | 209 ± 9
C=C(P)C(=C)ON -> C#CC(=C)P.[NH3+][O-] | 239 ± 2 | 252 ± 2
C=C(P)C(=C)ON -> C=C(ON)C(C)=P | -5 ± 2 | 271 ± 2